Calculated barriers (electronic energies, gas phase; ±3 kJ/mol)

From C[C@]1(N)N[C@@]1(CN)SN

| product | barrier (kJ/mol) |
|---|---|
| C[C-](N)/[NH+]=C(/CN)SN | 145 |
| CC1=NC1(CN)SN.N | 227 |
| CC(=N)C(N)(CN)SN | 260 |